Lowest calculated barriers found (electronic energies, gas phase; relative to separate molecules; products apart, ions in contact; closed-shell steps only)

**C=O.CN(C)C**
  COCN(C)C   reaction energy -55 ± 2 kJ/mol; activation energy 232 ± 2 kJ/mol
  CN(C)CCO   reaction energy -89 ± 2 kJ/mol; activation energy 309 ± 2 kJ/mol
  C.CN(C)C=O   reaction energy -135 ± 2 kJ/mol; activation energy 356 ± 2 kJ/mol
**CN(C)C.N#CC=O**
  C[N+](C)(C)C=O.[C-]#N   reaction energy 95 ± 2 kJ/mol; activation energy 102 ± 2 kJ/mol
  COC(C#N)N(C)C   reaction energy -65 ± 2 kJ/mol; activation energy 212 ± 3 kJ/mol
  C[N+]1(C)CC1O.[C-]#N   reaction energy 180 ± 2 kJ/mol; activation energy 305 ± 2 kJ/mol
**CN(C)C.CN(C)C=O**
  CN(C)CC(O)N(C)C   reaction energy 4 ± 3 kJ/mol; activation energy 314 ± 3 kJ/mol
  COC(N(C)C)N(C)C   reaction energy 44 ± 3 kJ/mol; activation energy 329 ± 3 kJ/mol
  CCN(C)C=O.CNC   reaction energy -21 ± 3 kJ/mol; activation energy 416 ± 9 kJ/mol
**CP(C)C.O=Cc1ccc(Cl)cc1**
  CP(C)CC(O)c1ccc(Cl)cc1   reaction energy -44 ± 4 kJ/mol; activation energy 320 ± 4 kJ/mol
  CP(C)C[C@]1(Cl)C=C[C@@H](C=O)C=C1   reaction energy 66 ± 4 kJ/mol; activation energy 324 ± 4 kJ/mol
**CP(C)C.NC(=O)C=O**
  CP(C)CC(O)C(=N)O   reaction energy -16 ± 3 kJ/mol; activation energy 245 ± 3 kJ/mol
  CP(C)CC(O)C(N)=O   reaction energy -75 ± 3 kJ/mol; activation energy 284 ± 3 kJ/mol
**CP(C)C.O=CC=O**
  CC(C=O)OP(C)C   reaction energy -118 ± 2 kJ/mol; activation energy 314 ± 2 kJ/mol
  CP(C)CC(=O)C=O.[H][H]   reaction energy 28 ± 2 kJ/mol; activation energy 334 ± 2 kJ/mol
**C#CCC=O.CP(C)C**
  C#CCC(O)CP(C)C   reaction energy -68 ± 3 kJ/mol; activation energy 310 ± 3 kJ/mol
  CP(C)C/C=C1/CC1O   reaction energy -42 ± 3 kJ/mol; activation energy 317 ± 3 kJ/mol
  C=C(CC=O)CP(C)C   reaction energy -155 ± 3 kJ/mol; activation energy 324 ± 9 kJ/mol
  C#CC.CP(C)CC=O   reaction energy -11 ± 3 kJ/mol; activation energy 350 ± 3 kJ/mol
**CN(C)C=O.CP(C)C**
  CN(C)C(O)CP(C)C   reaction energy 16 ± 3 kJ/mol; activation energy 281 ± 3 kJ/mol
**CP(C)C.O=CO**
  C.CP(C)OC=O   reaction energy -37 ± 2 kJ/mol; activation energy 272 ± 2 kJ/mol
  CP(C)CC(O)O   reaction energy -7 ± 2 kJ/mol; activation energy 333 ± 2 kJ/mol
  CP(C)CC=O.O   reaction energy 39 ± 2 kJ/mol; activation energy 343 ± 2 kJ/mol
  COC=O.CPC   reaction energy 68 ± 2 kJ/mol; activation energy 377 ± 2 kJ/mol
  CC(O)OP(C)C   reaction energy -42 ± 2 kJ/mol; activation energy 379 ± 2 kJ/mol
**C=O.CP(C)C**
  COCP(C)C   reaction energy -25 ± 2 kJ/mol; activation energy 271 ± 2 kJ/mol
  CP(C)CCO   reaction energy -75 ± 2 kJ/mol; activation energy 311 ± 2 kJ/mol
  CCOP(C)C   reaction energy -116 ± 2 kJ/mol; activation energy 329 ± 2 kJ/mol
  CP(C)CC=O.[H][H]   reaction energy 23 ± 2 kJ/mol; activation energy 339 ± 2 kJ/mol
**C=CO.NC=O**
  NC(O)CC=O   reaction energy -45 ± 2 kJ/mol; activation energy 98 ± 2 kJ/mol
  C=COC(N)O   reaction energy 4 ± 2 kJ/mol; activation energy 130 ± 2 kJ/mol
  CC(O)OC=N   reaction energy -55 ± 2 kJ/mol; activation energy 147 ± 2 kJ/mol
  N=COCCO   reaction energy -4 ± 2 kJ/mol; activation energy 217 ± 2 kJ/mol
  N[C@@H]1C[C@@H](O)O1   reaction energy 3 ± 2 kJ/mol; activation energy 218 ± 2 kJ/mol
  NCOCC=O   reaction energy 24 ± 2 kJ/mol; activation energy 269 ± 2 kJ/mol
**C=CO.CC(C)(C)C=O**
  CC(C)(C)C(O)CC=O   reaction energy -98 ± 2 kJ/mol; activation energy 64 ± 2 kJ/mol
  C=COC(O)C(C)(C)C   reaction energy -49 ± 2 kJ/mol; activation energy 146 ± 2 kJ/mol
  CC(C)(C)COCC=O   reaction energy -42 ± 2 kJ/mol; activation energy 203 ± 2 kJ/mol
  CC1(C)C[C@@H](O)C[C@H]1O   reaction energy -118 ± 2 kJ/mol; activation energy 288 ± 2 kJ/mol